Computed barriers for different R in [R]CO with cyclopentadiene (addition) (gas phase, no zero-point energy; relative to separate molecules; lowest routes found)

R = isopropenyl: C1=CCC=C1.C=C(C)CO → C=C(C)COC1C=CCC1

| R | barrier (kcal/mol) | reaction energy (kcal/mol) |
|---|---|---|
| cyano | 43.6 ± 0.6 | -13.1 ± 0.6 |
| methylthio | 45.9 ± 0.6 | -11.8 ± 0.6 |
| 4-pyridyl | 48.3 ± 0.9 | -12.3 ± 0.9 |
| acetoxy | 48.8 ± 0.5 | -8.1 ± 0.5 |
| H | 49.7 ± 0.3 | -12.3 ± 0.3 |
| cyclopropyl | 50.0 ± 0.4 | -11.5 ± 0.4 |
| isopropenyl | 50.3 ± 0.4 | -12.1 ± 0.4 |
| chloromethyl | 51.2 ± 0.6 | -10.7 ± 0.6 |
| benzyl | 54.1 ± 0.6 | -11.4 ± 0.6 |